Calculated reactions (electronic energies, gas phase; from a machine-learned potential, ±0.6 kcal/mol)

product, barrier (kcal/mol)

From C/N=C1/CC2=C(O)COCC21
C=C(O)C1=C/C(=N\C)C1.C=O	48.4  (retro-[4+2] cycloaddition)

From C=C(Cl)C(=C)C(O)S
C=C(Cl)C(=C)C=S.O	39.1  (loss of water)
OC(S)C1=C(Cl)CC1	41.3  (ring closure (ring of 4))
C=C=C(C)Cl.OC=S	43.6
C=C(Cl)C(=C)C=O.S	43.6  (loss of hydrogen sulfide)
C=C=C(C)Cl.O=CS	53.0
C=C(Cl)[C@@]1(C)S[C@H]1O	54.1